Easiest calculated reactions found for CS/C=C/C(C)=O, by partner (gas phase, no zero-point energy; reactants and products apart; closed-shell steps only; from a machine-learned potential, ±0.7 kcal/mol)

| partner | products | barrier (kcal/mol) | reaction energy (kcal/mol) |
|---|---|---|---|
| boron trifluoride | CC(=O)/C=C/SB(F)F.CF | 76.0 | 45.6 |
| cyclopentadiene | CS[C@H]1[C@H](C(C)=O)[C@@H]2C=C[C@H]1C2 | 14.7 | -25.4 |
| formic acid | CS/C=C/C(C)(O)OC=O | 11.7 | -5.1 |
| methyl vinyl ether | C=C(/C=C/SC)OC(C)OC | 38.0 | -8.5 |
| vinyl alcohol | CSC(CC=O)CC(C)=O | 28.3 | -28.6 |
| dimethylborane | CSCC(B(C)C)C(C)=O | 1.3 | -31.8 |